Lowest calculated barriers found (electronic energies, gas phase; products apart; ±0.4 kcal/mol)

Reactions of C=C1O[C@H](C)CO[C@@H]1OC

| product | barrier (kcal/mol) | reaction energy (kcal/mol) |
|---|---|---|
| C=O.CC1=COCC(C)O1 | 47.6 | +9.8 |
| C=CCOC(OC)C(C)=O | 50.1 | +4.0 |
| C/C=C/OC(OC)C(C)=O | 60.3 | -0.9 |
| CO/C=C(\C)OC(C)C=O | 63.7 | +6.8 |
| C=CCOC(OC)C(=C)O | 64.7 | +15.4 |
| C=C(C=O)OC(C)COC | 78.9 | +6.9 |
| C#C[C@@H](OC)OC[C@@H](C)O | 82.8 | +28.8 |
| CC[C@@]1(C=O)OC[C@@H](C)O1 | 91.6 | -17.8 |